Lowest calculated barriers found (gas phase, electronic energies; relative to separate molecules; ±4 kJ/mol)

# C/C(C=O)=N\O.CC1N=C(F)S1
→ C/C(C=O)=N\O[C@@]1(F)N[C@H](C)S1: activation energy 152 kJ/mol   reaction energy -60 kJ/mol  (addition)
→ C[C@@H]1N[C@@](F)([C@](C)(C=O)N=O)S1: activation energy 179 kJ/mol   reaction energy 26 kJ/mol  (addition)
→ CC1=N[C@@](F)(N(O)[C@@H](C)C=O)S1: activation energy 205 kJ/mol   reaction energy -30 kJ/mol  (addition)
→ C/C(C=O)=N\O/C(F)=N\C(C)S: activation energy 239 kJ/mol   reaction energy -43 kJ/mol